Easiest computed reactions found for N#Cc1ccc(CCl)cc1, by partner (gas phase, electronic energies; relative to separate molecules; ±0.04 eV)

barrier and reaction energy in eV
hydrogen bromide → N=C(Br)c1ccc(CCl)cc1   1.31   -0.25
1-methoxybutadiene → CO/C=C/[C@H]1C[C@@]2(CCl)C=C[C@]1(C#N)C=C2   1.43   0.27
hydrazoic acid → N#CC1=CC=C(CCl)[C@H]2NN=N[C@@H]12   1.50   0.37
hydrogen chloride → N=C(Cl)c1ccc(CCl)cc1   1.60   -0.21
furan → N#CC1=C[C@H]2C(CCl)=C[C@@H]1[C@@H]1OC=C[C@@H]12   1.61   0.46
hydrogen cyanide → N#CC1=C[C@H]2C=N[C@@H]1C=C2CCl   1.87   0.90
methanethiol → CSC(=N)c1ccc(CCl)cc1   2.13   -0.47